Lowest calculated barriers found (electronic energies, gas phase; reactants and products apart; from a machine-learned potential, ±0.03 eV)

reaction, barrier, reaction energy (eV)
CC/C(N)=C(\O)C(=S)C=O >> CCC(=N)/C(O)=C(\S)C=O  0.35  0.24
CC/C(N)=C(\O)C(=S)C=O >> NC1(/C(O)=C(/S)C=O)CC1  3.27  0.92
CC/C(N)=C(\O)C(=S)C=O >> CC[C@@]1(N)O[C@@H]1C(=S)C=O  3.41  1.23
CC/C(N)=C(\O)C(=S)C=O >> C.C=C(N)C(=O)C(=S)C=O  3.73  1.29
COC1C=NN1.Cc1ccnc(=O)o1 >> CO[C@@H]1N=N[C@@H]1[C@]1(C)CC=NC(=O)O1  1.27  -0.72
COC1C=NN1.Cc1ccnc(=O)o1 >> CO[C@@H]1C=NN1[C@]1(C)CC=NC(=O)O1  1.41  -0.65
COC1C=NN1.Cc1ccnc(=O)o1 >> CO[C@@H]1N=N[C@@H]1[C@@H]1C=NC(=O)O[C@H]1C  1.43  -0.67